Easiest reactions found, calculated (gas phase, electronic energies; products apart; from a machine-learned potential, ±2 kJ/mol)

From N#CC(N)C#CC=N

| product | barrier (kJ/mol) | reaction energy (kJ/mol) | kind |
|---|---|---|---|
| N=CC#CC=N.[C-]#[NH+] | 226 | +143 |  |
| N#CC([NH3+])C#C[C-]=N | 275 | +263 | [1,5] hydrogen shift |
| C#N.N=C=C=C=CN | 295 | +135 | loss of hydrogen cyanide |
| N#CC1NC1=C=CN | 341 | +77 |  |
| N#CC1N/C1=C/C=N | 390 | +1 |  |